Calculated reactions, lowest barriers found (electronic energies, gas phase; reactants and products apart; closed-shell steps only)

# C=C1CC(C)CCC1=S

| product | reaction energy (kcal/mol) | barrier (kcal/mol) | kind |
|---|---|---|---|
| C=CCCC(=S)C(=C)C | 20.7 ± 0.6 | 64.5 ± 0.7 |  |
| C=C(C)C(=S)C/C=C/C | 18.9 ± 0.6 | 71.2 ± 0.6 |  |
| C[C@H]1C=C2CS[C@H]2CC1 | 5.3 ± 0.6 | 74.2 ± 0.7 |  |
| SC1=C2CCC(CC1)C2 | 17.8 ± 0.6 | 79.2 ± 0.6 |  |
| C[C@H]1CC=C2S[C@@]2(C)C1 | 19.2 ± 0.6 | 79.9 ± 2.1 |  |

# C[C@H]1N=N[C@@H]1O.N#CN(Br)CF

| product | reaction energy (kcal/mol) | barrier (kcal/mol) | kind |
|---|---|---|---|
| C[C@H]1N=N[C@@H]1OC(=N)N(Br)CF | -21.6 ± 0.8 | 46.4 ± 0.8 | addition |
| CC1[N-][N+](C(=N)N(Br)CF)=C1O | 1.9 ± 0.9 | 54.4 ± 0.9 | addition |

# CO[C@H](C)[C@@H]1C[C@H]1Cl

| product | reaction energy (kcal/mol) | barrier (kcal/mol) | kind |
|---|---|---|---|
| C=C[C@@H]1C[C@H]1Cl.CO | 19.2 ± 0.6 | 70.0 ± 0.6 | loss of methanol |
| COC(C)/C(C)=C\Cl | -9.8 ± 0.6 | 73.1 ± 2.1 |  |
| COC(C)C1=CC1.Cl | 41.6 ± 0.6 | 79.9 ± 0.6 | loss of hydrogen chloride |
| COC(C)C1C=C1.Cl | 43.9 ± 0.6 | 80.6 ± 0.6 | loss of hydrogen chloride |
| C/C=C\CC(Cl)OC | -10.9 ± 0.6 | 81.2 ± 0.6 |  |

# C=C(OC(C)N)C(=O)Cl

| product | reaction energy (kcal/mol) | barrier (kcal/mol) | kind |
|---|---|---|---|
| C=C1OC(C)NC1=O.Cl | -6.6 ± 0.6 | 16.4 ± 0.6 | loss of hydrogen chloride |
| CC(=O)C(=O)Cl.CC=N | 9.0 ± 0.6 | 33.1 ± 0.6 |  |
| C=C1O[C@H](C)N[C@]1(O)Cl | 0.4 ± 0.6 | 40.7 ± 0.6 |  |

# B[C@H](C=C)[C@](C)(O)CF

| product | reaction energy (kcal/mol) | barrier (kcal/mol) | kind |
|---|---|---|---|
| B/C=C/C.CC(=O)CF | 9.7 ± 0.6 | 38.0 ± 0.6 |  |
| B/C(C=C)=C(\C)CF.O | 13.1 ± 0.7 | 56.5 ± 0.6 | loss of water |
| BC(C=C)C(=C)CF.O | 18.8 ± 0.6 | 71.6 ± 0.6 | loss of water |
| BC(C=C)/C(C)=C\F.O | 16.0 ± 0.6 | 72.7 ± 0.6 | loss of water |

# C/C=C(\C(C)C)C(C)F

| product | reaction energy (kcal/mol) | barrier (kcal/mol) | kind |
|---|---|---|---|
| CC(C)[C@@]1(F)[C@@H](C)[C@H]1C | 6.2 ± 0.6 | 66.7 ± 0.7 |  |
| C=C/C(=C/C)C(C)C.F | 13.9 ± 0.6 | 67.8 ± 0.6 | loss of hydrogen fluoride |
| C.C=C/C(=C\C)C(C)F | 18.4 ± 0.6 | 85.7 ± 0.6 | loss of methane |